Lowest calculated barriers found (gas phase, no zero-point energy)

Start: CC[C@@](C)(CCl)[C@H]1S[C@H]1Br

| product | barrier (eV) | reaction energy (eV) | kind |
|---|---|---|---|
| CC[C@@](C)(CCl)[C@H](Br)C=S | 1.88 ± 0.03 | -0.01 ± 0.03 |  |
| CCC(C)(CCl)/C(S)=C\Br | 2.41 ± 0.09 | 0.16 ± 0.03 |  |
| CCC(C)(/C=C(/S)Br)CCl | 2.49 ± 0.09 | 0.09 ± 0.03 |  |